Partners for CC(=O)OC(=O)CCl: lowest computed barriers found (electronic energies, gas phase; reactants and products apart; machine-learned potential, ±0.8 kcal/mol)

barrier and reaction energy in kcal/mol
hydrazine → CC(=O)NN.O=C(O)CCl   4.2   -17.1
hydrogen fluoride → CC(=O)F.O=C(O)CCl   14.6   -5.1
boron trifluoride → CC(=O)OB(F)F.O=C(F)CCl   17.3   7.6
vinyl alcohol → CC(=O)OC(O)(CCl)CC=O   17.6   -22.2
ethanol → CC(=O)O.CCOC(=O)CCl   18.7   -15.4
1-methoxybutadiene → CO[C@@H]1C=CC[C@](CCl)(OC(C)=O)O1   22.1   -24.1
phosphaethene → CC(=O)OPCC(=O)CCl   23.9   -36.5
hydrazoic acid → CC1(OC(=O)CCl)NN=NO1   26.6   7.6
pyrrole → CC(=O)O.O=C(CCl)n1cccc1   26.7   -8.5
hydrogen cyanide → CC(=O)O/C=N\C(=O)CCl   36.0   -7.1
methyl vinyl ether → C=C(OC(=O)CCl)OC(C)OC   37.5   1.2
hydrogen sulfide → CC(=O)S.O=C(O)CCl   37.6   -3.9